Loss of methanethiol: 7 computed examples (gas phase, electronic energies; products apart; closed-shell steps only)

reaction energy, barrier in kJ/mol
C[BH2-]O/C(CCC)=[S+]\C | BCC(=O)CCC.CS | +91 ± 3 | 338 ± 3
CS/C(C)=C(\O)C(C)(N)N | C=C=C(O)C(C)(N)N.CS | +159 ± 3 | 344 ± 3
CSC(C)=C=NC(C)N | CC#C/N=C(/C)N.CS | +63 ± 3 | 306 ± 9
CC(O)(Cl)CS | CC(=O)Cl.CS | +47 ± 2 | 379 ± 2
CC(C)(F)[C@H](S)[C@](C)(N)CS | C=C(N)C(S)C(C)(C)F.CS | +71 ± 3 | 352 ± 3
C#CCC(C)(CO)SC | C#C/C=C(\C)CO.CS | +86 ± 3 | 295 ± 3
CS/C(S)=N\Cl | CS.S=C=NCl | +66 ± 2 | 143 ± 2